Calculated reactions (gas phase, electronic energies; closed-shell steps only; ±3 kJ/mol)

C[Se][CH:2](C=[CH2:1])[c:3]1ccn[cH:4]c1>>C[Se]/[CH:2]=C\[CH2:1][CH:4]1C=[C:3]=CC=N1
broken C2–C3; formed C1–C4
barrier 429 kJ/mol